Loss of ethane, calculated (gas phase, no zero-point energy; products apart; closed-shell steps only; from a machine-learned potential)

reaction energy, barrier in kcal/mol
CC[SiH](O)C=O → CC.O=C[SiH]=O: +45 ± 1, 70 ± 1
CCC1(C)OCC(O)=C1Br → CC.Cc1occ(O)c1Br: +12 ± 1, 74 ± 1
CC[C@@](S)(CO)[C@@](C)(N)F → CC.CC(N)(F)C(=S)CO: +22 ± 1, 81 ± 1
CC#CC(O)(CC)OO → CC.CC#CC(=O)OO: +3 ± 1, 84 ± 1
CC[C@@H](P)C[C@H](C)N → CC.CC(N)CC=P: +20 ± 1, 86 ± 1
C#CC(Cl)OCC → C#CC(=O)Cl.CC: -1 ± 1, 94 ± 2